Calculated relative energies of isomers, kcal/mol (electronic energies, gas phase; best shapes found)

CC/C(SC)=C(\C=N)OC  0.0
C/N=C/C(OC)=C(/C)SC  5.2 ± 0.7
C=C(S)C(C)(/C=N/C)OC  7.1 ± 0.7
C=C(SC)/C(=C\NC)OC  11.4 ± 0.7

C=C(Cl)C=N  0.0
CC(Cl)=C=N  11.1 ± 0.3
CC1(Cl)C=N1  21.9 ± 0.4
C=C(Cl)[C]N  35.6 ± 0.3
NC1=C(Cl)C1  36.2 ± 0.3
CC#CNCl  48.8 ± 0.3

C=[Si](C=C=O)CC  0.0
CC[SiH]1CC1=C=O  4.1 ± 0.5
CC[Si-]1CC1C#[O+]  18.1 ± 0.5
C/C=[Si]1/CC1C=O  34.7 ± 0.5

O=C(/C=C(\[O-])CCCl)CC(F)(F)F  0.0
O=C(CCCl)C/C([O-])=C\C(F)(F)F  11.9 ± 0.9
O=C(C[CH-]Cl)CC(=O)CC(F)(F)F  49.6 ± 0.9